Reactions found by calculation (electronic energies, gas phase; products apart; closed-shell steps only; from a machine-learned potential)

CN(C)C(=O)[NH:2]C[NH:1]C>>CN(C)/C([O-])=[N:2]/C[NH2+:1]C
broken N2–H3; formed N1–H3
activation energy 44.6 ± 0.6 kcal/mol, energy change 31.3 ± 0.6 kcal/mol

CN(C)C([NH:2]C[NH:1]C)=[O:3]>>CN(C)/C(=[N:2]/C[NH:1]C)[OH:3]
broken N1–H4, N2–H5; formed N1–H5, O3–H4
activation energy 45.2 ± 0.6 kcal/mol, energy change 13.4 ± 0.6 kcal/mol

CNC[NH:1]C(=O)[N:2](C)C>>CNC/[N:1]=C(\[O-])[NH+:2](C)C
broken N1–H3; formed N2–H3
activation energy 46.1 ± 0.6 kcal/mol, energy change 28.1 ± 0.6 kcal/mol

CNC[NH:1]C(N(C)C)=[O:2]>>CNC/[N:1]=C(\N(C)C)[OH:2]
broken N1–H3; formed O2–H3
activation energy 51.5 ± 0.6 kcal/mol, energy change 21.1 ± 0.6 kcal/mol

C=[C:1]=[C:2](CC[CH2:3]N)OC>>C=[CH:1][C@@:2]1(OC)CC[C@H:3]1N
broken C3–H4; formed C1–H4, C2–C3
activation energy 44.9 ± 2.1 kcal/mol, energy change -10.6 ± 0.6 kcal/mol

NCCC[C:2](=C=[CH2:1])[O:3][CH3:4]>>NCCC[C:2]#C[CH3:1].[O:3]=[CH2:4]
broken C2–O3, C4–H5; formed C1–H5
activation energy 51.2 ± 0.6 kcal/mol, energy change 8.8 ± 0.6 kcal/mol

COC(CCC[NH2:3])=[C:2]=[CH2:1]>>COC1=[CH:2][CH2:1][NH:3]CCC1
broken N3–H4; formed C1–N3, C2–H4
activation energy 63.8 ± 0.6 kcal/mol, energy change -25.5 ± 0.6 kcal/mol

C=C=[C:1]([CH2:2]CCN)[O:3]C>>C=C=[C:1]=[CH:2]CCN.C[OH:3]
broken C1–O3, C2–H4; formed O3–H4
activation energy 83.3 ± 0.7 kcal/mol, energy change 26.1 ± 0.6 kcal/mol

C=C=C(C[CH2:1][CH2:2][NH2:3])OC>>C=C=C(C[CH3:1])OC.[CH2:2]=[NH:3]
broken C1–C2, N3–H4; formed C1–H4
activation energy 86.3 ± 2.1 kcal/mol, energy change 21.2 ± 0.6 kcal/mol

COC(C[CH2:3]CN)=[C:2]=[CH2:1]>>COC1=[CH:2][CH2:1][CH:3](CN)C1
broken C3–H4; formed C1–C3, C2–H4
activation energy 97.7 ± 0.7 kcal/mol, energy change -31.8 ± 0.6 kcal/mol

O=C1CS[NH:2]C1=[CH2:1]>>O=C1CS[N:2]=C1[CH3:1]
broken N2–H3; formed C1–H3
activation energy 60.6 ± 0.5 kcal/mol, energy change -17.6 ± 0.5 kcal/mol

C=C1C(=O)[CH2:3][S:2][NH:1]1>>C=C(C(=O)[CH:3]=[S:2])[NH2:1]
broken N1–S2, C3–H4; formed N1–H4
activation energy 62.6 ± 0.5 kcal/mol, energy change 3.4 ± 0.5 kcal/mol

C=C1NS[CH2:1]C1=[O:2]>>C=C1NS[CH:1]=C1[OH:2]
broken C1–H3; formed O2–H3
activation energy 72.1 ± 0.5 kcal/mol, energy change 5.3 ± 0.5 kcal/mol

O=[C:3]1C(=[CH2:1])NS[CH2:2]1>>O=[C:3]=C1NS[CH2:2][CH2:1]1
broken C2–C3; formed C1–C2
activation energy 73.5 ± 0.5 kcal/mol, energy change 11.4 ± 0.5 kcal/mol

C[C@H](S)/C(=[CH:1]\[C@@H](C)F)[CH2:2][CH2:3][OH:4]>>C[C@H](S)C([CH2:1][C@@H](C)F)=[CH2:2].[CH2:3]=[O:4]
broken C2–C3, O4–H5; formed C1–H5
activation energy 46.0 ± 0.8 kcal/mol, energy change 17.6 ± 0.8 kcal/mol

C[C@H:1](/C=C(/CCO)[C@H:3](C)S)[F:2]>>C/[CH:1]=C\C(CCO)=[C:3](\C)S.[FH:2]
broken C1–F2, C3–H4; formed F2–H4
activation energy 68.5 ± 0.8 kcal/mol, energy change 10.8 ± 0.8 kcal/mol